Easiest reactions found, calculated (gas phase, no zero-point energy; reactants and products apart; closed-shell steps only)

Reactions of C#CNCOC.NC(=S)CF
- C=C(NCOC)SC(=N)CF: activation energy 1.06 ± 0.03 eV   ΔE = -1.17 ± 0.03 eV  (addition)
- COCN=C=CSC(N)CF: activation energy 1.23 ± 0.03 eV   ΔE = -0.54 ± 0.03 eV  (addition)
- COC[N-]/C=C\SC(=[NH2+])CF: activation energy 2.94 ± 0.03 eV   ΔE = -0.37 ± 0.03 eV  (addition)

Reactions of CC(C)(C)CC(CO)B(O)O
- C=CCC(C)(C)C.OB(O)O: activation energy 1.40 ± 0.03 eV   ΔE = -0.37 ± 0.03 eV
- C=C(CC(C)(C)C)B(O)O.O: activation energy 2.75 ± 0.03 eV   ΔE = 0.35 ± 0.03 eV  (loss of water)
- CC(C)(C)CCCO.O=BO: activation energy 2.97 ± 0.03 eV   ΔE = 0.95 ± 0.03 eV
- C=O.CC(C)(C)CCB(O)O: activation energy 3.85 ± 0.03 eV   ΔE = 0.74 ± 0.03 eV  (loss of formaldehyde)

Reactions of COCC(C)(C#[O+])S(C)=O
- C=[O+]CC(C)(C=O)S(C)=O: activation energy 1.22 ± 0.03 eV   ΔE = 0.85 ± 0.03 eV  ([1,5] hydrogen shift)

Reactions of CCC(CC(C)=N)N=C=O
- C/C=C/CC(C)=N.N#CO: activation energy 2.62 ± 0.03 eV   ΔE = 1.85 ± 0.03 eV
- C/C=C\CC(C)=N.N#CO: activation energy 2.67 ± 0.03 eV   ΔE = 1.89 ± 0.03 eV
- C=C(N)CC(CC)N=C=O: activation energy 2.92 ± 0.03 eV   ΔE = 0.14 ± 0.03 eV  ([1,3] hydrogen shift)
- C/C=C/CC(C)=N.N=C=O: activation energy 3.00 ± 0.03 eV   ΔE = 0.78 ± 0.03 eV  (loss of isocyanic acid)
- C=C.CC(=N)C/C=N/C=O: activation energy 3.20 ± 0.03 eV   ΔE = 1.92 ± 0.03 eV  (loss of ethylene)
- CCC1CC(C)=NC(=O)N1: activation energy 3.52 ± 0.03 eV   ΔE = -0.50 ± 0.03 eV
- CC(=N)CC1CCC(O)=N1: activation energy 3.57 ± 0.03 eV   ΔE = -0.02 ± 0.03 eV
- CC#N.CCC(C)N=C=O: activation energy 4.32 ± 0.03 eV   ΔE = 0.19 ± 0.03 eV

Reactions of C=C=C=NCC.N=C1CC(Cl)C1
- CC[N-]C#CC[NH+]=C1CC(Cl)C1: activation energy 0.90 ± 0.04 eV   ΔE = 0.66 ± 0.04 eV  (addition)

Reactions of CC1C2=C1OC(=O)OC2
- C=C1C(=O)C1C.O=C=O: activation energy 0.73 ± 0.02 eV   ΔE = -1.33 ± 0.02 eV  (retro-[4+2] cycloaddition)
- CC12C=C1COC(=O)O2: activation energy 3.90 ± 0.02 eV   ΔE = -0.50 ± 0.02 eV  ([1,3] shift of a group)

Reactions of CONC(N)N(C)/C(C)=C/Cl
- C/N=C(\C)CCl.CONC=N: activation energy 2.02 ± 0.03 eV   ΔE = 0.35 ± 0.03 eV
- C/C(=C\Cl)N(C)C=N.CON: activation energy 2.31 ± 0.03 eV   ΔE = 0.54 ± 0.03 eV

Reactions of O=COC(O)(Br)CF
- O=C(Br)CF.O=CO: activation energy 0.79 ± 0.03 eV   ΔE = 0.15 ± 0.02 eV  (loss of formic acid)
- Br.O=COC(=O)CF: activation energy 1.57 ± 0.02 eV   ΔE = 0.38 ± 0.02 eV  (loss of hydrogen bromide)
- O/C(Br)=C\F.O=CO: activation energy 2.41 ± 0.02 eV   ΔE = 1.06 ± 0.02 eV  (loss of formic acid)

Reactions of C[C@H]1[C@H](F)[C@]1(C)CC=O
- C=C(CC=O)C(C)CF: activation energy 2.95 ± 0.03 eV   ΔE = -0.25 ± 0.03 eV

Reactions of C1C2SSSN12
- S=CCN=S=S: activation energy 0.95 ± 0.02 eV   ΔE = 0.34 ± 0.02 eV
- C1=NSSSC1: activation energy 1.31 ± 0.09 eV   ΔE = -0.73 ± 0.02 eV
- C1=NCSSS1: activation energy 1.88 ± 0.02 eV   ΔE = -0.85 ± 0.02 eV
- S=[SH]SC1C=N1: activation energy 2.30 ± 0.02 eV   ΔE = 1.71 ± 0.02 eV

Reactions of CC(CO)c1cccs1
- C/C=C1/CC=CS1.C=O: activation energy 2.28 ± 0.03 eV   ΔE = 1.70 ± 0.03 eV  (loss of formaldehyde)
- C=C(C)c1cccs1.O: activation energy 3.16 ± 0.03 eV   ΔE = 0.38 ± 0.03 eV  (loss of water)
- C/C=C1/C=CCS1.C=O: activation energy 3.37 ± 0.03 eV   ΔE = 1.51 ± 0.03 eV  (loss of formaldehyde)
- C[C@H]1CO[C@H]2C=CS[C@H]12: activation energy 3.51 ± 0.09 eV   ΔE = 1.07 ± 0.03 eV
- C[C@H]1[C@@H](O)[C@]12C=CCS2: activation energy 3.91 ± 0.03 eV   ΔE = 1.25 ± 0.03 eV
- C=O.CCc1cccs1: activation energy 4.08 ± 0.03 eV   ΔE = 0.91 ± 0.03 eV  (loss of formaldehyde)
- CC(=C=C/C=C\S)CO: activation energy 4.16 ± 0.03 eV   ΔE = 2.11 ± 0.03 eV
- C/C(CO)=C1/C=CCS1: activation energy 4.25 ± 0.03 eV   ΔE = 0.67 ± 0.03 eV  ([1,5] hydrogen shift)

Reactions of B/C(=C\C)CN.C[SiH2]C1SS1
- B/C(=C\C)CN.C[SiH2]C=S=S: activation energy 1.66 ± 0.03 eV   ΔE = 0.27 ± 0.03 eV
- C[SiH2][C@]1([C@@H](C)C2SS2)[BH2-][NH2+]C1: activation energy 2.57 ± 0.03 eV   ΔE = -1.50 ± 0.03 eV